Calculated reactions, lowest barriers found (electronic energies, gas phase; products apart; closed-shell steps only)

{"reactant": "CCC[C@@](C)(O)[C@H](C)Br", "reactions_kj_mol": [{"product": "CC/C=C(\\C)C(C)Br.O", "reaction_energy": 60, "barrier": 291, "error": 3, "type": "loss of water"}, {"product": "CCC/C(C)=C(/C)Br.O", "reaction_energy": 64, "barrier": 313, "error": 3, "type": "loss of water"}, {"product": "C=C(CCC)C(C)Br.O", "reaction_energy": 68, "barrier": 318, "error": 3, "type": "loss of water"}, {"product": "CC(=O)C(C)Br.CCC", "reaction_energy": 51, "barrier": 364, "error": 3}, {"product": "CCBr.CCCC(C)=O", "reaction_energy": 49, "barrier": 373, "error": 3}, {"product": "C.CCCC(=O)C(C)Br", "reaction_energy": 39, "barrier": 384, "error": 3, "type": "loss of methane"}]}

---

{"reactant": "CC1=NN=CON1", "reactions_kj_mol": [{"product": "CC(=N)/N=N\\C=O", "reaction_energy": -88, "barrier": 97, "error": 9, "type": "ring opening"}, {"product": "C=C1NN=CON1", "reaction_energy": 26, "barrier": 263, "error": 2, "type": "[1,3] hydrogen shift"}]}

---

{"reactant": "CCC#COC(C)(C=O)C=S", "reactions_kj_mol": [{"product": "C=C(C=O)C=S.CCC=C=O", "reaction_energy": -80, "barrier": 106, "error": 3}, {"product": "CC(=C=S)C=O.CCC=C=O", "reaction_energy": -94, "barrier": 146, "error": 3}, {"product": "CCC(=C=O)[C@@H]1O[C@]1(C)C=S", "reaction_energy": -98, "barrier": 186, "error": 3}]}